Loss of propene: 6 computed examples (electronic energies, gas phase; products apart; closed-shell steps only)

barrier, reaction energy in kcal/mol
C=CCC(C)(O)C=O → C=C(O)C=O.C=CC: 51.5 ± 0.3, +18.4 ± 0.3
C=CCCBCl → C=BCl.C=CC: 74.5 ± 0.4, +42.1 ± 0.4
C=C(Br)C(C)CCC → C/C=C(\C)Br.C=CC: 58.9 ± 0.6, +23.5 ± 0.6
CC(C)O[C@@H]1[C@H]2C[C@H]21 → C=CC.O[C@H]1[C@@H]2C[C@H]12: 68.5 ± 0.3, +16.8 ± 0.3
CC(C)C(C)(CN)CF → C=CC.CC(CN)CF: 107.4 ± 0.6, +21.6 ± 0.6
CC(C)N(C)C1=NSCO1 → C/N=C1\NSCO1.C=CC: 58.7 ± 0.7, +32.7 ± 0.7